Calculated barriers (electronic energies, gas phase; relative to separate molecules; closed-shell steps only)

reaction, barrier (kJ/mol)
O=C(S)OCC1CPO1>>OC(=S)OCC1CPO1,147 ± 3
O=C(S)OCC1CPO1>>C=P.O=CCOC(=O)S,277 ± 3
COC(CCl)C(C)=C=C=O>>CC#CC=O.CO/C=C\Cl,264 ± 3
COC(CCl)C(C)=C=C=O>>CC1=C(C=O)COC1CCl,292 ± 3
COC(CCl)C(C)=C=C=O>>C=C(C#CO)C(CCl)OC,331 ± 3
COC(CCl)C(C)=C=C=O>>CO[C@@H]1C(C)=CC(=O)[C@H]1Cl,423 ± 3
BOC=C.CCB(C)C=O>>BOC(C)[B-](C)(C#[O+])CC,80 ± 3
CNC(C)(/N=C/C=O)N(C)C>>CNC(C)(N=C=CO)N(C)C,308 ± 4
C=C1OC(F)(OC)C1=S>>C=C=O.COC(F)=C=S,238 ± 3
C=C1OC(F)(OC)C1=S>>C=C1S[C@@]12O[C@@]2(F)OC,271 ± 3
C=C1OC(F)(OC)C1=S>>C=C(F)C(=S)C(=O)OC,288 ± 3
C=C1OC(F)(OC)C1=S>>C=C=C=S.COC(=O)F,301 ± 9
C=C1OC(F)(OC)C1=S>>CCC(=O)C(=S)C(=O)F,305 ± 9
CC(C)(N)[C@@]1(F)C[C@H]1NO>>CC(C)(N)C(C)(F)/C=[NH+]/[O-],208 ± 3
CC(C)(N)[C@@]1(F)C[C@H]1NO>>CC(C)(N)C(O)(F)CC=N,213 ± 3
CC(C)(N)[C@@]1(F)C[C@H]1NO>>CC(C)(N)C1(F)CC1=N.O,289 ± 3
CC(C)(N)[C@@]1(F)C[C@H]1NO>>CC(C)(N)C1=CC1NO.F,313 ± 3
CC(C)(N)[C@@]1(F)C[C@H]1NO>>CC(C)=N.ON[C@@H]1C[C@H]1F,440 ± 3
C=CCN(C#[NH+])C(C)(C)C>>C=C=C.CC(C)(C)N=C=[NH2+],239 ± 3
C=CCN(C#[NH+])C(C)(C)C>>C=CC[N+]([C]NC)=C(C)C,360 ± 3
C=CN(S)CC>>C/C=N/S.C=C,235 ± 2
C=CN(S)CC>>C/C=[N+](/S)[CH-]C,238 ± 2
C=CN(S)CC>>C/C=N\S.C=C,248 ± 2
C#CCO/C=C(/C=C/O)OC>>C=C=CC(C=O)(/C=C/O)OC,118 ± 2
C/N=C(\COC)ON=C=O>>COCC(=O)N(C)N=C=O,148 ± 3
C/N=C(\COC)ON=C=O>>C=C(NC)ON=C=O.C=O,257 ± 3
C[BH2-]C1C=CC(OC)=[NH+]1>>CBC1C=CC(OC)=N1.[H][H],112 ± 3
C[BH2-]C1C=CC(OC)=[NH+]1>>CB[C@@H]1C=C[C@@H](OC)N1,126 ± 3
C[BH2-]C1C=CC(OC)=[NH+]1>>BCC1(OC)C=CCN1,210 ± 3
C[BH2-]C1C=CC(OC)=[NH+]1>>C[BH2-][N+]1=CC=CC1OC,235 ± 3
C/C=C(/CN)CCC#CCC>>C/C=C1\CCC=C(CC)NC1,363 ± 9